Easiest reactions found, calculated (gas phase, electronic energies; reactants and products apart; closed-shell steps only; machine-learned potential)

Start: CC(C)C(F)=S.SSC1C2=C1C2
- CC(C)=C(F)S[C@]12C[C@H]1[C@H]2SS: barrier 1.1 ± 0.9 kcal/mol, energy change -70.5 ± 0.9 kcal/mol  (addition)

* * *

Start: C=CC1(C)CN1.OC1OCNP1
- C[C@H](N1CO[C@H](O)P1)[C@@]1(C)CN1: barrier 57.8 ± 0.8 kcal/mol, energy change -16.5 ± 0.9 kcal/mol  (addition)
- C[C@]1(CCN2CO[C@H](O)P2)CN1: barrier 63.4 ± 0.8 kcal/mol, energy change -15.1 ± 0.8 kcal/mol  (addition)

* * *

Start: C=CC(Br)CO.CCC(S)CS
- CC[C@H](S)CSCC[C@H](Br)CO: barrier 49.6 ± 0.9 kcal/mol, energy change -22.7 ± 0.8 kcal/mol  (addition)
- CC[C@H](CS)SCC[C@H](Br)CO: barrier 50.2 ± 0.8 kcal/mol, energy change -24.0 ± 0.8 kcal/mol  (addition)
- CC[C@H](CS)SCC[C@@H](Br)CO: barrier 52.0 ± 0.8 kcal/mol, energy change -21.7 ± 0.8 kcal/mol  (addition)

* * *

Start: C[SiH2]C(C)N.S=C/N=C1/CN1
- C[C@H](N)[Si@@H](C)[C@]1(/N=C/S)CN1: barrier 44.0 ± 0.8 kcal/mol, energy change -40.9 ± 0.8 kcal/mol  (addition)

* * *

Start: CCP(CC)/C(C)=N/O
- CC#N.CCP(O)CC: barrier 65.3 ± 0.7 kcal/mol, energy change -38.5 ± 0.6 kcal/mol

* * *

Start: CC(Cl)=C=O.CC1=CN1[SiH3]
- CC1=C[N+]1([SiH3])/C([O-])=C(\C)Cl: barrier -4.6 ± 0.7 kcal/mol, energy change -13.8 ± 0.7 kcal/mol  (addition)
- CC1=CN1[SiH2]C(C)(Cl)C=O: barrier 20.6 ± 0.7 kcal/mol, energy change -40.6 ± 0.7 kcal/mol  (addition)

* * *

Start: C=C1CC(O)(C=N)CO1
- C=C(C)OCC(=O)C=N: barrier 57.6 ± 0.6 kcal/mol, energy change +10.6 ± 0.6 kcal/mol
- C=C1C=C(C=N)CO1.O: barrier 66.1 ± 0.6 kcal/mol, energy change +8.0 ± 0.6 kcal/mol  (loss of water)
- C=C(CC(O)=C=N)OC: barrier 84.3 ± 2.1 kcal/mol, energy change +32.7 ± 0.6 kcal/mol

* * *

Start: C=CC(=C=O)C(=C)OC
- C=CC1=C(OC)CC1=O: barrier 21.3 ± 0.4 kcal/mol, energy change -6.1 ± 0.4 kcal/mol  (ring closure (ring of 4))
- C=C(OC)C1=CCC1=O: barrier 28.7 ± 0.4 kcal/mol, energy change -1.6 ± 0.4 kcal/mol  (ring closure (ring of 4))
- C=C[C@]12C[C@@]1(OC)C2=O: barrier 68.1 ± 0.4 kcal/mol, energy change +21.1 ± 0.5 kcal/mol

* * *

Start: C=CO[C@H](Br)[C@](S)(Cl)ON
- C=CO/C(Br)=C(\S)ON.Cl: barrier 32.3 ± 0.7 kcal/mol, energy change +20.1 ± 0.7 kcal/mol  (loss of hydrogen chloride)
- C=COC(Br)C(=S)ON.Cl: barrier 33.0 ± 0.7 kcal/mol, energy change +4.3 ± 0.7 kcal/mol  (loss of hydrogen chloride)
- C[C@@H]1O[C@H](Br)[C@](Cl)(ON)S1: barrier 45.8 ± 0.7 kcal/mol, energy change -19.6 ± 0.7 kcal/mol
- C=COC(Br)C(=S)Cl.NO: barrier 46.1 ± 0.7 kcal/mol, energy change +16.9 ± 0.7 kcal/mol
- C=CBr.NOC(S)(Cl)C=O: barrier 71.4 ± 0.7 kcal/mol, energy change +10.3 ± 0.7 kcal/mol

* * *

Start: CC(CO)(CS)[SiH2]O
- C=C(C)CS.O[SiH2]O: barrier 39.2 ± 0.6 kcal/mol, energy change -17.7 ± 0.6 kcal/mol
- CC(CO)CS[SiH2]O: barrier 68.0 ± 0.6 kcal/mol, energy change -17.3 ± 0.6 kcal/mol
- CCC1(CS)O[SiH2]1.O: barrier 73.7 ± 0.6 kcal/mol, energy change +39.7 ± 0.6 kcal/mol  (loss of water)
- C=S.CC(CO)[SiH2]O: barrier 80.5 ± 0.6 kcal/mol, energy change +26.8 ± 0.6 kcal/mol
- C=O.CC(CS)[SiH2]O: barrier 92.8 ± 0.6 kcal/mol, energy change +19.0 ± 0.6 kcal/mol  (loss of formaldehyde)

* * *

Start: C[C@H](O)O[C@@H]1[C@@H](C)N1C
- CC=O.C[C@@H]1[C@@H](O)N1C: barrier 49.7 ± 0.6 kcal/mol, energy change +13.7 ± 0.6 kcal/mol  (loss of acetaldehyde)
- C.C[C@@H]1[C@@H](OC=O)N1C: barrier 90.9 ± 0.6 kcal/mol, energy change +1.8 ± 0.6 kcal/mol  (loss of methane)

* * *

Start: C[C@H]1C=C[C@]1(Br)C(C)(C)N=S
- CC(C)=NS[C@@H]1C=C(Br)[C@H]1C: barrier 19.3 ± 2.1 kcal/mol, energy change -23.9 ± 2.1 kcal/mol  ([3,3] sigmatropic shift)
- CC1=C[C@@H]2N(S)C(C)(C)[C@]12Br: barrier 28.4 ± 2.1 kcal/mol, energy change -10.4 ± 2.1 kcal/mol